Computed barriers for different R in [R]CF with hydroxyborane (electronic energies, gas phase; reactants and products apart; lowest routes found; machine-learned potential, ±1.8 kJ/mol)

R = fluoromethyl: BO.FCCF → OBC(F)CF.[H][H]

| R | barrier relative to R = H (kJ/mol) | reaction energy (kJ/mol) |
|---|---|---|
| trimethylsilyl | -15 | -8 |
| bromo | -2 | 3 |
| H | 0 | 7 |
| 2-thienyl | 0 | 8 |
| mercapto | 1 | 3 |
| fluoromethyl | 5 | 7 |
| propynyl | 8 | 5 |
(R = H: 190 kJ/mol)